[R]C[C]OC: computed barriers for 28 substituents R (gas phase, electronic energies; lowest routes found)

R = dimethylamino: CO[C]CN(C)C → CN(C)CC1CO1

| R | barrier (kcal/mol) | reaction energy (kcal/mol) |
|---|---|---|
| acetoxy | 29.6 ± 0.3 | -47.3 ± 0.3 |
| trifluoromethoxy | 30.6 ± 0.6 | -46.7 ± 0.6 |
| cyano | 30.7 ± 0.5 | -46.4 ± 0.4 |
| phenyl | 31.0 ± 0.4 | -46.4 ± 0.4 |
| 4-methylphenyl | 31.2 ± 0.5 | -46.2 ± 0.5 |
| carboxy | 31.2 ± 0.3 | -46.2 ± 0.3 |
| cyanomethyl | 31.5 ± 0.5 | -45.0 ± 0.5 |
| 4-pyridyl | 31.6 ± 0.7 | -46.0 ± 0.7 |
| propynyl | 31.6 ± 0.3 | -46.1 ± 0.3 |
| 4-cyanophenyl | 31.7 ± 0.8 | -45.9 ± 0.8 |
| fluoro | 31.7 ± 0.4 | -44.9 ± 0.3 |
| 2-furyl | 31.8 ± 0.4 | -45.7 ± 0.4 |
| acetyl | 32.2 ± 0.3 | -44.5 ± 0.3 |
| H | 32.3 ± 0.2 | -45.4 ± 0.2 |
| 2-hydroxyethyl | 32.9 ± 0.3 | -47.4 ± 0.3 |
| benzyl | 32.9 ± 0.4 | -45.7 ± 0.5 |
| oxiranyl | 33.4 ± 0.3 | -45.6 ± 0.3 |
| methoxycarbonyl | 34.0 ± 0.3 | -45.8 ± 0.3 |
| carboxymethyl | 34.2 ± 0.3 | -44.7 ± 0.3 |
| 2-oxopropyl | 34.2 ± 0.3 | -44.2 ± 0.3 |
| methylthio | 34.3 ± 0.4 | -45.3 ± 0.4 |
| carbamoyl | 35.4 ± 0.5 | -43.4 ± 0.5 |
| chloromethyl | 35.6 ± 0.4 | -45.1 ± 0.4 |
| dimethylamino | 38.3 ± 0.5 | -39.4 ± 0.5 |
| methoxy | 38.4 ± 0.2 | -39.4 ± 0.2 |
| 4-fluorophenyl | 39.0 ± 0.8 | -38.5 ± 0.8 |
| 4-chlorophenyl | 39.1 ± 0.8 | -38.5 ± 0.8 |
| trifluoromethyl | 42.0 ± 0.6 | -39.3 ± 0.6 |